Calculated reaction energies (gas phase, no zero-point energy; relative to separate molecules; machine-learned potential, ±2 kJ/mol)

# N#C/C=C\CCB=S
- S=B/N=C1/C=CCC1: energy change -89 kJ/mol
- N=C=C[C@@H]1C[C@H]1B=S: energy change +119 kJ/mol

* * *

# O=C=C=C(O)O.O=CC(=S)N=O
- O=C=C=C(O)OS/C(C=O)=N\O: energy change -97 kJ/mol  (addition)